Computed activation energies (gas phase, no zero-point energy; relative to separate molecules; closed-shell steps only)

Reactions of CCC(C)(N)/C(C)=C\Cl
  C/C(N)=C(\C)CCl.C=C   Ea = 2.57 ± 0.03 eV
  C/C(N)=C(/C)CCl.C=C   Ea = 2.58 ± 0.03 eV
  C=C(CC)/C(C)=C\Cl.N   Ea = 3.02 ± 0.03 eV
  CC[C@@]1(C)N[C@]1(C)CCl   Ea = 3.08 ± 0.03 eV
  C/C=C/Cl.CCC(C)=N   Ea = 3.31 ± 0.03 eV

Reactions of C=C(C#N)SC(Br)NC
  C=C(C#N)S/C=[NH+]/C.[Br-]   Ea = 0.82 ± 0.03 eV
  C/N=C/Br.CC(=S)C#N   Ea = 1.68 ± 0.03 eV
  CN1C[C@@H](C#N)S[C@@H]1Br   Ea = 2.26 ± 0.03 eV
  CN1CC(=C=N)SC1Br   Ea = 2.61 ± 0.03 eV
  C=C1SC(Br)N(C)C1=N   Ea = 2.71 ± 0.03 eV

Reactions of CSCC(N)=S
  CSCC(=N)S   Ea = 1.83 ± 0.02 eV
  C=C(N)S.C=S   Ea = 2.21 ± 0.02 eV
  CS/C=C(\N)S   Ea = 2.36 ± 0.02 eV
  CS/C=C(\[NH3+])[S-]   Ea = 3.30 ± 0.02 eV
  CSC.N=C=S   Ea = 3.92 ± 0.02 eV

Reactions of CNC#CCF
  C=C=C(F)NC   Ea = 2.39 ± 0.02 eV
  C=C=C=NC.F   Ea = 2.67 ± 0.02 eV
  CN=C=C=CF.[H][H]   Ea = 3.74 ± 0.02 eV

Reactions of C[C@@H](Br)[C@@]1(Br)BC=CO1
  B/C=C\O/C(Br)=C(/C)Br   Ea = 2.07 ± 0.03 eV
  C[C@@H](Br)[C@H](Br)/B=C/C=O   Ea = 2.72 ± 0.03 eV
  Br.C=CC1(Br)BC=CO1   Ea = 2.74 ± 0.03 eV
  CC1BC=COC1(Br)Br   Ea = 2.91 ± 0.03 eV
  C/C(Br)=C(/Br)BCC=O   Ea = 3.15 ± 0.03 eV

Reactions of C[Si]1(C)CCOC1
  C=C.C[Si]1(C)CO1   Ea = 2.66 ± 0.02 eV
  C=C[Si](C)(C)CO   Ea = 3.20 ± 0.02 eV
  C=[Si](C)COCC   Ea = 3.84 ± 0.02 eV
  C=[Si](C)CCOC   Ea = 3.92 ± 0.02 eV
  COCC=[Si](C)C   Ea = 4.17 ± 0.02 eV

Reactions of CC1(/N=C2/CN2)CC1
  CC/C(C)=N/C1=NC1   Ea = 1.88 ± 0.02 eV
  CN=C=NC1(C)CC1   Ea = 2.16 ± 0.02 eV

Reactions of CC1=NCCSC1O
  C/C(C=O)=N/CCS   Ea = 2.12 ± 0.02 eV
  C=N/C(C)=C/O.C=S   Ea = 2.22 ± 0.03 eV
  C=C1NCCSC1O   Ea = 2.90 ± 0.02 eV
  CC1=CSCC=N1.O   Ea = 3.02 ± 0.02 eV
  C[C@@]12NCCS[C@@H]1O2   Ea = 3.03 ± 0.03 eV
  C/C(C=S)=N/CCO   Ea = 3.24 ± 0.02 eV
  C/C=N/CCSC=O   Ea = 4.23 ± 0.02 eV

Reactions of CCC=C=C=O.S=C=C1NCS1
  CCC(C#C[O-])C(=S)C1=[NH+]CS1   Ea = 0.17 ± 0.04 eV
  CCC#CC#[O+].[S-]/C=C1/NCS1   Ea = 1.19 ± 0.09 eV
  CC/C=C/C(=O)N1CSC1=C=S   Ea = 1.20 ± 0.04 eV

Reactions of CC1=CC(C)(C)BNC1=N
  CC1=CC(C)(C)BN=C1N   Ea = 2.07 ± 0.03 eV
  C/C(C#N)=C/C(C)(C)BN   Ea = 3.89 ± 0.03 eV
  CC1(C)BN2C(=N)C2(C)C1   Ea = 4.07 ± 0.03 eV

Reactions of NC(=O)C(N)(O)F
  F.NC(=O)C(N)=O   Ea = 1.04 ± 0.02 eV
  NC(=O)C([NH3+])([O-])F   Ea = 1.65 ± 0.02 eV
  N=C(O)C(N)(O)F   Ea = 2.23 ± 0.02 eV
  N=C(F)C(N)=O.O   Ea = 2.77 ± 0.02 eV

Reactions of CO/C(C)=C(\P)S
  CO[C@@]1(C)S[C@H]1P   Ea = 1.93 ± 0.02 eV
  C.CC(=O)C(=P)S   Ea = 2.40 ± 0.09 eV
  C=C(OC)C(P)=S.[H][H]   Ea = 2.43 ± 0.02 eV
  CO/C(C)=C(\[PH-])[SH2+]   Ea = 2.83 ± 0.02 eV
  CC(=O)C(C)(P)S   Ea = 2.92 ± 0.02 eV